Loss of carbon dioxide: 6 computed examples (gas phase, no zero-point energy; closed-shell steps only; ±0.7 kcal/mol)

(barrier; kcal/mol)
CC[C@@H](C(C)C)[C@H](F)C(=O)O>>CCC(CF)C(C)C.O=C=O  80.2
C=C=C(OC=O)C(C)C=C>>C=CC(C)C1=CC1.O=C=O  74.4
CN(C(=O)O)C(O)NS>>CNC(O)NS.O=C=O  44.3
CNC1=COC(=O)ONC1>>CN/C(C=O)=C/N.O=C=O  55.4
C=C=C(OC=O)C(C)C=C>>C=CC(C)C#CC.O=C=O  52.0
C=C(O)C(CCN)C(=O)O>>C=C(O)CCCN.O=C=O  77.1